Calculated reaction path (electronic energies, gas phase; from a machine-learned potential, ±0.6 kcal/mol)

C[C@H](N)[C@@H](Br)N(O)CF → CC(N)/C(Br)=N\CF.O (loss of water)

19
reactant, positions in Å
C -0.079 0.148 -2.313
C 0.048 0.450 -0.825
N 1.265 1.157 -0.447
C -0.118 -0.810 0.016
Br 1.264 -2.144 -0.469
N -0.032 -0.623 1.437
O -0.721 -1.725 2.028
C -0.620 0.574 1.970
F -0.245 0.669 3.289
H -0.998 -0.397 -2.532
H -0.101 1.084 -2.869
H 0.765 -0.444 -2.660
H -0.802 1.087 -0.554
H 1.437 1.914 -1.095
H 2.056 0.525 -0.510
H -1.044 -1.317 -0.253
H -0.057 -2.110 2.606
H -0.208 1.423 1.435
H -1.713 0.544 1.951

19
transition state, 60 kcal/mol above the reactant
C -0.226 0.013 -2.214
C 0.087 0.437 -0.786
N 1.256 1.310 -0.651
C 0.242 -0.750 0.147
Br 1.618 -2.010 -0.422
N 0.221 -0.626 1.503
O -1.458 -1.550 1.577
C -0.195 0.619 2.070
F -0.295 0.478 3.423
H -1.112 -0.623 -2.248
H -0.411 0.895 -2.825
H 0.609 -0.537 -2.644
H -0.774 0.998 -0.410
H 1.166 2.103 -1.274
H 2.083 0.802 -0.944
H -0.865 -1.439 0.392
H -1.298 -2.411 1.988
H 0.603 1.327 1.829
H -1.155 0.970 1.695

19
product, -30 kcal/mol relative to the reactant
C -0.319 0.167 -1.740
C 0.624 0.729 -0.677
N 1.869 1.300 -1.173
C 0.927 -0.343 0.345
Br 2.088 -1.727 -0.304
N 0.482 -0.486 1.507
O -1.924 -1.934 0.662
C -0.410 0.497 2.058
F -0.761 0.084 3.319
H -1.216 -0.257 -1.288
H -0.608 0.965 -2.424
H 0.182 -0.615 -2.309
H 0.109 1.525 -0.135
H 1.659 2.055 -1.812
H 2.383 0.602 -1.697
H -1.141 -2.092 1.198
H -2.601 -2.496 1.043
H 0.083 1.465 2.154
H -1.326 0.570 1.474

Changing bonds at start, saddle and product (Å; atoms numbered as listed): C4–H16 1.09, 1.33, 2.84; N6–O7 1.43, 1.92, 2.93; O7–H16 2.34, 1.33, 0.96


CCC#CC/C=C/O → CC/C=C1\CC1C=O

18
reactant, positions in Å
C 2.696 -0.121 1.645
C 2.692 0.474 0.237
C 1.382 0.367 -0.407
C 0.289 0.270 -0.909
C -1.041 0.147 -1.513
C -2.033 -0.511 -0.596
C -3.131 0.110 -0.172
O -4.082 -0.406 0.655
H 2.444 -1.179 1.613
H 3.679 -0.013 2.102
H 1.966 0.383 2.274
H 2.982 1.525 0.279
H 3.435 -0.031 -0.381
H -0.954 -0.422 -2.440
H -1.407 1.137 -1.790
H -1.819 -1.524 -0.271
H -3.371 1.124 -0.460
H -3.834 -1.305 0.888

18
transition state, 54 kcal/mol above the reactant
C 1.522 -0.412 2.259
C 1.704 0.198 0.877
C 0.479 0.070 0.029
C 0.112 0.166 -1.179
C -0.737 0.217 -2.376
C -1.745 -0.413 -1.454
C -2.202 0.348 -0.400
O -1.978 -0.081 0.806
H 1.296 -1.475 2.187
H 2.425 -0.294 2.855
H 0.698 0.068 2.785
H 1.936 1.260 0.970
H 2.548 -0.263 0.364
H -0.409 -0.389 -3.214
H -0.967 1.234 -2.679
H -1.582 -1.463 -1.248
H -2.442 1.404 -0.540
H -0.765 -0.146 0.712

18
product, -5 kcal/mol relative to the reactant
C 2.582 -0.363 1.380
C 1.606 0.608 0.720
C 0.192 0.122 0.801
C -0.555 -0.158 -0.253
C -0.735 -0.165 -1.693
C -1.882 -0.583 -0.735
C -2.988 0.382 -0.579
O -4.132 0.084 -0.334
H 2.563 -1.329 0.878
H 3.599 0.022 1.345
H 2.320 -0.527 2.426
H 1.677 1.580 1.215
H 1.875 0.759 -0.325
H -0.301 -0.962 -2.278
H -0.856 0.778 -2.212
H -2.158 -1.628 -0.697
H -2.687 1.442 -0.697
H -0.227 -0.034 1.790

Changing bonds at start, saddle and product (Å; atoms numbered as listed): O8–H18 0.96, 1.22, 4.45; C3–H18 5.63, 1.44, 1.09; C4–C6 2.47, 1.96, 1.47


C=C(/C([SiH3])=C\C)C(C)N → C=C=C([SiH3])CC.C=CN

24
reactant, positions in Å
C 0.070 1.019 1.891
C 0.011 0.623 0.616
C 0.760 -0.552 0.109
Si 1.918 -0.400 -1.356
C 0.636 -1.774 0.662
C -0.275 -2.189 1.776
C -0.776 1.417 -0.399
C -1.794 0.549 -1.124
N 0.181 1.939 -1.379
H 0.660 0.483 2.621
H -0.465 1.900 2.225
H 2.749 -1.630 -1.303
H 1.244 -0.404 -2.668
H 2.828 0.755 -1.254
H 1.246 -2.574 0.250
H 0.299 -2.427 2.674
H -0.813 -3.095 1.496
H -0.992 -1.413 2.030
H -1.308 2.211 0.135
H -2.376 1.149 -1.824
H -2.479 0.090 -0.414
H -1.290 -0.239 -1.681
H 0.743 2.675 -0.972
H -0.300 2.324 -2.183

24
transition state, 68 kcal/mol above the reactant
C 0.374 1.351 1.905
C 0.298 0.641 0.783
C 0.881 -0.475 0.201
Si 2.419 -0.279 -0.819
C -0.036 -1.589 -0.053
C -0.763 -2.165 1.158
C -0.899 1.354 -0.418
C -1.917 0.465 -0.798
N -0.048 1.788 -1.502
H 1.008 1.028 2.717
H -0.195 2.261 2.041
H 3.460 -1.210 -0.326
H 2.153 -0.625 -2.232
H 2.936 1.098 -0.714
H 0.405 -2.375 -0.666
H -0.070 -2.694 1.810
H -1.540 -2.861 0.846
H -1.228 -1.367 1.737
H -1.224 2.111 0.296
H -1.977 0.105 -1.816
H -2.741 0.264 -0.132
H -0.854 -1.073 -0.674
H 0.636 2.459 -1.180
H -0.596 2.223 -2.231

24
product, 30 kcal/mol relative to the reactant
C 0.937 0.933 2.490
C 0.979 0.163 1.430
C 1.040 -0.568 0.347
Si 2.342 -0.142 -0.916
C 0.104 -1.730 0.077
C -0.856 -2.037 1.212
C -1.317 1.556 -0.843
C -2.408 0.896 -1.241
N -0.208 1.849 -1.636
H 1.523 0.708 3.371
H 0.311 1.815 2.512
H 3.504 -1.042 -0.739
H 1.818 -0.368 -2.278
H 2.799 1.250 -0.756
H 0.708 -2.611 -0.155
H -0.315 -2.274 2.128
H -1.490 -2.885 0.957
H -1.498 -1.180 1.416
H -1.204 1.849 0.193
H -2.541 0.583 -2.267
H -3.181 0.656 -0.530
H -0.456 -1.495 -0.832
H 0.275 2.693 -1.379
H -0.386 1.815 -2.627

Changing bonds at start, saddle and product (Å; atoms numbered as listed): C2–C7 1.51, 1.84, 3.52; C8–H22 1.09, 1.87, 3.11; C5–H22 3.40, 1.15, 1.09